Calculated reactions, lowest barriers found (electronic energies, gas phase; reactants and products apart; closed-shell steps only; machine-learned potential)

From CSN1C(C)C(=N)CCN1C

| product | reaction energy (eV) | barrier (eV) |
|---|---|---|
| C=NCCC(=N)C(C)NSC | -0.26 ± 0.03 | 3.49 ± 0.03 |

---

From BNC(C)SC.N=C/C=N/CS

| product | reaction energy (eV) | barrier (eV) |
|---|---|---|
| BN(C=N)C(C)SC.C=NCS | +0.17 ± 0.04 | 4.47 ± 0.04 |

---

From CC1=C(F)C2CC2=C1

| product | reaction energy (eV) | barrier (eV) |
|---|---|---|
| C=C1C=C(C)C(F)=C1 | -1.89 ± 0.02 | 0.14 ± 0.02 |
| CC1=CC2CC2=C1F | +0.01 ± 0.02 | 1.58 ± 0.03 |
| CC1=CC2=C(C2)C1F | +0.96 ± 0.02 | 2.55 ± 0.03 |
| CC1=CC2=C[C@@H]2[C@H]1F | +0.68 ± 0.02 | 2.56 ± 0.02 |

---

From NP1/C(=C(/F)S)CC1O

| product | reaction energy (eV) | barrier (eV) |
|---|---|---|
| F.NP1C(=C=S)CC1O | +0.35 ± 0.03 | 2.05 ± 0.03 |
| NP1[C@@H](O)C[C@H]1C(F)=S | -0.41 ± 0.03 | 2.08 ± 0.03 |
| NP1[C@@H](CC=O)[C@]1(F)S | -0.16 ± 0.03 | 2.73 ± 0.03 |

---

From CCOC1=CC(N)CC1

| product | reaction energy (eV) | barrier (eV) |
|---|---|---|
| C=C.NC1CCC(=O)C1 | +0.34 ± 0.03 | 2.17 ± 0.03 |
| C=C.NC1C=C(O)CC1 | +0.85 ± 0.03 | 3.22 ± 0.03 |
| C=C(CCC=N)OCC | +0.54 ± 0.03 | 3.40 ± 0.03 |
| CCO[C@@H]1CC[C@H]2N[C@H]21 | +0.64 ± 0.03 | 3.68 ± 0.03 |
| CCOC1=C[C-]([NH3+])CC1 | +2.65 ± 0.03 | 4.00 ± 0.09 |
| CCO/C(=C/C=N)CC | +0.40 ± 0.03 | 4.25 ± 0.03 |

---

From C1C2=P13OC23.C=N/N=C(/C)N

| product | reaction energy (eV) | barrier (eV) |
|---|---|---|
| CC(=[NH2+])/N=N/CC1=CO[P-]C1 | -2.24 ± 0.09 | 0.23 ± 0.03 |